Calculated reactions, lowest barriers found (gas phase, electronic energies; reactants and products apart; closed-shell steps only; ±0.03 eV)

Reactions of CC(=O)O.CC(=O)OC(=O)CCCl
  CC(=O)OC(O)(CCCl)OC(C)=O   Ea = 0.67 eV; reaction energy -0.24 eV


Reactions of C#[N+][O-].C=CCCF
  FCCC1C=NOC1   Ea = 0.62 eV; reaction energy -1.93 eV
  C=CCCF.[C-]#[N+]O   Ea = 2.85 eV; reaction energy 0.64 eV


Reactions of CN(C)C.O=[N+]([O-])CF
  C[N+](C)(C)[O-].O=NCF   Ea = 2.53 eV; reaction energy 1.63 eV